Calculated reactions, lowest barriers found (electronic energies, gas phase; reactants and products apart; machine-learned potential, ±0.02 eV)

reaction, barrier, reaction energy (eV)
CC(N)Br.N=C/C(S)=C\O -> Br.CC=N.N=CC(S)C=O | 1.43 | +1.20
CC(N)Br.N=C/C(S)=C\O -> N/C=C(/S)[C@@H](O)C[C@@H](N)Br | 3.13 | -0.50
O=NC1=C(O)CC[SiH2]1 -> O=C1CC[SiH2]/C1=N/O | 0.02 | -0.41
O=NC1=C(O)CC[SiH2]1 -> [O-]/[NH+]=C1\[SiH2]CC=C1O | 3.39 | +0.07
O=NC1=C(O)CC[SiH2]1 -> O/N=C1\[SiH2]CC=C1O | 3.80 | -0.39
O=NC1=C(O)CC[SiH2]1 -> CC[SiH2]C(=C=O)N=O | 3.92 | +0.49